Easiest reactions found, calculated (gas phase, electronic energies; products apart; closed-shell steps only; from a machine-learned potential)

CC1(N)C=C=NNC1
  C/C(N)=C\C#N.C=N   activation energy 11 ± 1 kcal/mol, reaction energy -47 ± 1 kcal/mol  (retro-[4+2] cycloaddition)
  C/C(N)=C/C#N.C=N   activation energy 12 ± 1 kcal/mol, reaction energy -49 ± 1 kcal/mol  (retro-[4+2] cycloaddition)

C[C@@H]1C(=O)[C@@H](CO)S[C@@H]1C
  C[C@H]1S[C@@H]2CO[C@]2(O)[C@H]1C   activation energy 51 ± 1 kcal/mol, reaction energy 13 ± 1 kcal/mol
  C=C1S[C@H](C)[C@H](C)C1=O.O   activation energy 63 ± 1 kcal/mol, reaction energy 8 ± 1 kcal/mol  (loss of water)
  C=C[C@H](C)C(=O)[C@H](S)CO   activation energy 70 ± 1 kcal/mol, reaction energy 18 ± 1 kcal/mol
  CC1=C(O)[C@@H](CO)S[C@@H]1C   activation energy 77 ± 1 kcal/mol, reaction energy 6 ± 1 kcal/mol  ([1,3] hydrogen shift)
  C=O.C[C@@H]1C(=O)CS[C@@H]1C   activation energy 88 ± 1 kcal/mol, reaction energy 21 ± 1 kcal/mol  (loss of formaldehyde)

N/N=C/ON
  NN(N)C=O   activation energy 41 ± 2 kcal/mol, reaction energy -33 ± 1 kcal/mol  ([1,3] shift of a group)
  NO/[C-]=N/[NH3+]   activation energy 52 ± 1 kcal/mol, reaction energy 46 ± 1 kcal/mol  ([1,3] hydrogen shift)